Isomers, calculated energies in kcal/mol (gas phase, electronic energies; best shapes found; from a machine-learned potential)

O=C1CC(CCO)CO1  0.0
O=C1CC(CO)CCO1  1.8 ± 0.4
C=C(CCO)CC(=O)O  4.1 ± 0.4
O=C1C[C@@H](CO)C[C@H]1O  8.8 ± 0.4
O=CCC(C=O)CCO  21.1 ± 0.4
OCCC1C=C(O)OC1  26.2 ± 0.4
C=C(O)OC/C=C/CO  42.0 ± 0.4

C/C(COC=S)=C(\N)S  0.0
C=C1CO[C@@H](S)[C@]1(N)S  1.5 ± 0.7
C=C(CS)C(N)(S)C=O  3.1 ± 0.7
N[C@]12C[C@@]1(S)CO[C@H]2S  5.7 ± 0.7
C[C@]12CO[C@@H](S)[C@@]1(S)N2  6.6 ± 0.7
C=C(CO)C(N)(S)C=S  9.1 ± 0.7
C=C1CO[C@@H](S)[C@]1([NH3+])[S-]  17.2 ± 0.7

CC(=O)OC1CCOC1=O  0.0
C=CC(OC(C)=O)C(=O)O  6.9 ± 0.4
CC(=O)OC(C=O)CC=O  20.9 ± 0.4
C=C(O)OC1CCOC1=O  24.5 ± 0.4
CC(=O)OC1=C(O)OCC1  24.7 ± 0.4
CC(=O)OC(=C=O)CCO  40.1 ± 0.4
CC1(O)OC2=C(OCC2)O1  49.5 ± 0.4

CC(=N)C(C)OC=O  0.0
C/C=C(/C)NOC=O  40.0 ± 0.6
CC1=NOCOC1C  41.9 ± 0.6
C=C/C(C)=N\OCO  47.9 ± 0.6
C=C1NOCOC1C  54.7 ± 0.6
CO/C(C)=C(/C)N=O  65.6 ± 0.6
[CH]OC(C)/C(C)=N\O  106.4 ± 0.6

C=C[C@@]1([C@H](N)F)CCSC1=C  0.0
C=CC1(C=C)[C@@H](F)NS[C@@H]1C  19.6 ± 0.8
C=CC(C=C)(C(C)=S)C(N)F  21.9 ± 0.8
C=C[C@@]1(C(C)=S)[C@H](C)N[C@@H]1F  25.9 ± 0.8

N[SiH]1CC=CCC1  0.0
NC1CC=CC[SiH2]1  32.3 ± 0.5
C=CCC[SiH2]C=N  49.7 ± 0.5

O=C1CN(PO)CS1  0.0
O=C1SCPN1CO  4.4 ± 0.6
O=C1CN=[PH](O)CS1  5.4 ± 0.6
C=NPCSC(=O)O  22.4 ± 0.6
O=C1CN(O)PCS1  54.1 ± 0.6
O=C=CN(O)PCS  85.5 ± 0.6

CC(CNCl)C(N)=O  0.0
C[C@@H]1CNO[C@@]1(N)Cl  20.2 ± 0.6
CC(CNO)C(=N)Cl  29.0 ± 0.6

C=CC[C@@H]1C(=O)OC[C@@H]1B(O)O  0.0
C=CC[C@H]1[C@@H]2CO[C@@]1(O)OB2O  16.9 ± 0.8
C=CC[C@H](C=O)[C@H](C=O)B(O)O  20.2 ± 0.9

C#CCC1COC(=O)C1  0.0
C#CCC(=C)CC(=O)O  6.3 ± 0.4
C#CCC(C=O)CC=O  21.9 ± 0.4
O=C1C=C2CC(CO2)C1  25.2 ± 0.4
C#CCC(C=C=O)CO  33.0 ± 0.4